Loss of nitrogen, calculated (gas phase, no zero-point energy; reactants and products apart; closed-shell steps only; machine-learned potential)

reaction energy, barrier in kJ/mol
O=P(O)(O)O.[N-]=[N+]=CN | C=N.N#N.O=P(O)(O)O | -213 ± 3 | -24 ± 3
CS.[N-]=[N+]=CCN | C1CN1.CS.N#N | -147 ± 2 | 109 ± 2
[N-]=[N+]=CCO | C=CO.N#N | -213 ± 2 | 125 ± 2
[N-]=[N+]=CCc1ccccc1 | C=Cc1ccccc1.N#N | -209 ± 3 | 127 ± 3
CCC=[N+]=[N-] | C=CC.N#N | -200 ± 2 | 131 ± 2
[N-]=[N+]=CC(F)F | C=C(F)F.N#N | -186 ± 2 | 143 ± 2
C#CC=[N+]=[N-].CN=[N+]=[N-] | C#C/C=N/C.N#N.N#N | -485 ± 3 | 166 ± 9
[N-]=[N+]=CC(N)=O | N#N.NC=C=O | -60 ± 2 | 173 ± 2
[N-]=[N+]=C[SiH3] | C=[SiH2].N#N | -93 ± 1 | 188 ± 8
[N-]=[N+]=C[N+](=O)[O-] | N#N.O=CN=O | -247 ± 9 | 285 ± 9
C[Si](C)(C)C=[N+]=[N-] | C[Si]1(C)CC1.N#N | -79 ± 2 | 296 ± 2
N#CCC=[N+]=[N-] | C1C2=NC12.N#N | 106 ± 2 | 307 ± 9